Isomers by computed energy, eV (gas phase, no zero-point energy; best shapes found; ±0.03 eV)

isomer,energy
C/C=C(/C)C(C)(N)NC,0.00
C=C(C)C(C)(N)N(C)C,0.18
C=C(C)C(N)CN(C)C,0.25
CN(C)C1(C)NC1(C)C,0.44